[1,3] hydrogen shift, calculated reaction energy (gas phase, electronic energies; closed-shell steps only; from a machine-learned potential)

(reaction energy; kcal/mol)
[BH3-][O+]=C=C(C)CCO | BO/C=C(/C)CCO | -51.3 ± 0.6
CC1CNNC(=N)O1 | CC1CNN=C(N)O1 | -8.7 ± 0.6
S=CC(=S)C1=NC1 | S=C=C(S)C1=NC1 | -1.3 ± 0.5
C=C(S)COC(O)O | CC(=S)COC(O)O | -3.5 ± 0.6
C[N+](=O)/C=C/[O-] | C=[N+](O)/C=C/[O-] | +25.2 ± 0.4
CSC(CN)(NCl)O/N=C/N | CSC(CN)(NCl)ONC=N | +10.1 ± 0.8
C=C=C(O)CCl | C=C/C(O)=C/Cl | -20.5 ± 0.4
CC/C=C(\C)C(=O)C=S | CC/C=C(\C)C(O)=C=S | +15.1 ± 0.6
C=C1NC(=C)C(=C)O1 | C=c1nc(C)oc1=C | -14.2 ± 0.6
OCC(F)=C=C=NO | O=NC=C=C(F)CO | +4.3 ± 0.6
CC(C)=C=S | C=C(C)C=S | -4.6 ± 0.3
COC(/C=C/N)=C(/F)Cl | CO/C(CC=N)=C(/F)Cl | +4.2 ± 0.6
C/C=C(CCC)\C(C)=C\O | C/C=C(/CCC)C(C)C=O | -4.1 ± 0.4
CNSC(C)=N | C=C(N)SNC | +9.0 ± 0.4
C/C=C\CC(=O)O | C/C=C\C=C(O)O | +20.5 ± 0.3
CC(=O)CC/C(=C\O)ON | CC(=O)CCC(C=O)ON | -4.8 ± 0.7
C=CC(CC)/N=C/CC | C=CC(CC)N/C=C/C | +5.3 ± 0.6
C=CPC1(N)CC1 | C=CPC1([NH3+])[CH-]C1 | +68.3 ± 0.5
C[C@@H]1CC(=O)[C@H](F)C(=S)O1 | C[C@@H]1C=C(O)[C@H](F)C(=S)O1 | +7.1 ± 0.7
NC1=C(NS)OCC1=O | Nc1c(O)coc1NS | +12.4 ± 0.6
C[C@@H]1CC(=O)[C@H](F)C(=S)O1 | CC1CC(O)=C(F)C(=S)O1 | -1.7 ± 0.7
C=C1C(=O)N=CC1=S | C=C1C(=O)N=C=C1S | +60.9 ± 2.1
C=C(Cl)CSC | CS/C=C(/C)Cl | -3.0 ± 0.4
C/N=C1/CCN1C | CNC1=CCN1C | +13.2 ± 0.5
C=CCCC(C=C)C(C)=N | C=CCC/C(=C\C)C(C)=N | -5.7 ± 0.7